Ring closure (ring of 5), calculated barrier (gas phase, no zero-point energy; machine-learned potential, ±0.6 kcal/mol)

(barrier; kcal/mol)
C#CC(C)(C)NNC → C[NH+]1C=[C-]C(C)(C)N1: 32
C=C(C)N(N)C#CO → CC1=[N+](N)[C-]=C(O)C1: 26
C=C=C=NC=C=CN → C=C1[C]N=C/C1=C/N: 24
[N-]=[N+]=NC1C(=O)NC(=O)C1=[N+]([O-])[O-] → O=C1NC(=O)[C@@]2(N([O-])[O-])N=[N+]=N[C@@H]12: 15
C=C/N=C\C#CNO → ON[C]C1=CN=CC1: 27